[1,5] hydrogen shift: 10 computed examples (gas phase, no zero-point energy; closed-shell steps only)

(reaction energy; kJ/mol)
- CC1=CC2COC2=C1F → CC1=C(F)C2OCC2=C1: 1 ± 3
- C=C1CN1C(=O)CN → CC1=[N+](/C([O-])=C/N)C1: 159 ± 9
- CC(N)=C=C=C(C)S → C=C(S)C#CC(C)N: 2 ± 2
- NC1C=CCC(C=C=O)=C1 → NC1=C/C(=C\C=O)CC=C1: -51 ± 3
- C=C(C(=N)N)/C(F)=C/C → C=C/C(F)=C(\C)C(=N)N: 4 ± 3
- CC#C/C(=C/C)N=O → C=CC(=C=CC)N=O: 23 ± 2
- C=C(C(=N)N)/C(F)=C/C → C=C/C(F)=C(/C)C(=N)N: 8 ± 3
- FC/C(=N/Cl)C1=CCC1 → FC/C(NCl)=C1\C=CC1: 45 ± 3
- O=C1NCC=C1Cl → Oc1[nH]ccc1Cl: 32 ± 2
- ClC(Cl)Cc1ccccc1 → ClC(Cl)CC1=C=CC=CC1: 316 ± 3